Calculated reactions, lowest barriers found (gas phase, electronic energies; products apart; closed-shell steps only)

# CC(=N)[Si]1(F)CC1=S
  C=C1S[Si]1(F)C(C)=N   Ea = 16 ± 1 kcal/mol; ΔE = -35 ± 1 kcal/mol  ([1,3] shift of a group)
  CC1=[Si](F)CC(=S)N1   Ea = 31 ± 1 kcal/mol; ΔE = -23 ± 1 kcal/mol  ([1,3] shift of a group)
  CC(=N)/[Si](F)=C\C=S   Ea = 47 ± 1 kcal/mol; ΔE = -6 ± 1 kcal/mol
# O=C1SC(Cl)N1O
  [O-][N+]1=C(O)SC1Cl   Ea = 37 ± 1 kcal/mol; ΔE = 27 ± 1 kcal/mol  ([1,4] hydrogen shift)
  O/N=C/Cl.O=C=S   Ea = 44 ± 1 kcal/mol; ΔE = -7 ± 1 kcal/mol  (retro-[2+2] cycloaddition)
  O=C=NO.S=CCl   Ea = 47 ± 1 kcal/mol; ΔE = 31 ± 1 kcal/mol  (retro-[2+2] cycloaddition)
  O=C1SC(Cl)[NH+]1[O-]   Ea = 59 ± 1 kcal/mol; ΔE = 33 ± 1 kcal/mol  ([1,2] hydrogen shift)
  O=C1SN1C(O)Cl   Ea = 60 ± 1 kcal/mol; ΔE = -6 ± 1 kcal/mol
  O.O=C1N=C(Cl)S1   Ea = 76 ± 1 kcal/mol; ΔE = -16 ± 1 kcal/mol  (loss of water)
# C/C=C1\BOCC1
  C/C=C1\[BH2-][O+]=CC1   Ea = 68 ± 1 kcal/mol; ΔE = 39 ± 1 kcal/mol  (hydrogen shift)
  C=C/C(BO)=C/C   Ea = 82 ± 1 kcal/mol; ΔE = 5 ± 1 kcal/mol
  C/C=C/B1CCO1   Ea = 84 ± 1 kcal/mol; ΔE = 8 ± 1 kcal/mol
# Cl[C@]12CN[C@H]1O2
  O=C1CNC1Cl   Ea = 10 ± 1 kcal/mol; ΔE = -28 ± 1 kcal/mol
  ClC1=[O+][CH-]NC1   Ea = 43 ± 2 kcal/mol; ΔE = 15 ± 1 kcal/mol  (ring opening)
  O=CC1(Cl)CN1   Ea = 50 ± 1 kcal/mol; ΔE = -22 ± 1 kcal/mol
  OC1NC=C1Cl   Ea = 71 ± 1 kcal/mol; ΔE = -13 ± 1 kcal/mol